Calculated reaction energies (electronic energies, gas phase; reactants and products apart; closed-shell steps only; from a machine-learned potential, ±0.2 kcal/mol)

Start: CF.S
→ CS.F: ΔE -10.1 kcal/mol